Loss of ethylene, calculated barrier and reaction energy (gas phase, no zero-point energy; products apart, ions in contact; closed-shell steps only; ±3 kJ/mol)

(barrier, reaction energy; kJ/mol)
- CCC(C)(O)/C=C(/C)Cl → C/C(O)=C/C(C)Cl.C=C: 274, +93
- C=C(OC)C(P)(CC)CCl → C=C.CO/C(C)=C(/P)CCl: 246, +103
- CCN1COCC1F → C=C.FC1COCN1: 337, +93
- C[C+](C)CCF → C=C.C[C+](C)F: 111, +87
- C=C(SCC)C1(C)COC1 → C=C.CC(=S)C1(C)COC1: 195, +90
- CC#COCC[SiH3] → C=C.CC#CO[SiH3]: 163, -20